Computed reactions, easiest found (gas phase, no zero-point energy; products apart; closed-shell steps only; machine-learned potential, ±2 kJ/mol)

product, barrier, reaction energy (kJ/mol)

C/N=C\OCOC
C=NC=O.COC	266	63
COCO.[C-]#[N+]C	281	75